Computed reactions and their energies (gas phase, no zero-point energy; reactants and products apart; machine-learned potential, ±1.5 kJ/mol)

**CC(=O)CC=O.F**

| product | reaction energy (kJ/mol) | kind |
|---|---|---|
| CC(O)(F)CC=O | -53 | addition |
| CC(=O)CC(O)F | -62 | addition |

**F.O=CCCl**

| product | reaction energy (kJ/mol) | kind |
|---|---|---|
| OC(F)CCl | -57 | addition |
| Cl.O=CCF | 27 |  |
| CCl.O=CF | -20 |  |